Isomers by computed energy, kJ/mol (electronic energies, gas phase; best shapes found; from a machine-learned potential, ±3 kJ/mol)

| isomer | energy |
|---|---|
| CC[C@@H]1N[C@@H](NS)CO1 | 0 |
| CCC(N/C=N/S)OC | 32 |
| CC/C=N\C(CO)NS | 39 |
| C/C=C/OCC(N)NS | 61 |
| CC[C@@H]1[NH2+][C@@H](NS)[CH-]O1 | 298 |